Calculated start, saddle point and product (gas phase, no zero-point energy; from a machine-learned potential, ±0.8 kcal/mol)

NCC(=O)C(=O)CC(F)(F)F → [NH2+]=C/C([O-])=C(\O)CC(F)(F)F ([1,4] hydrogen shift)

Reactant (Å):
C 0.4 -1.9 0.3
C -0.5 -0.7 0.4
O -1.7 -0.8 0.5
C 0.2 0.7 0.5
O 1.4 0.8 0.7
C -0.7 1.9 0.4
C 0.5 -2.2 -1.2
F -0.6 -2.6 -1.7
F 1.4 -3.1 -1.4
F 0.9 -1.1 -1.9
N -0.0 3.1 0.8
H -0.0 -2.7 0.7
H 1.4 -1.6 0.6
H -1.1 1.9 -0.7
H -1.6 1.7 1.0
H 0.9 3.1 0.4
H -0.5 3.9 0.4

Transition state (Å), 50.4 kcal/mol above it:
C 0.4 -1.8 0.2
C -0.2 -0.6 0.6
O -1.5 -0.5 0.9
C 0.4 0.8 0.7
O 1.6 1.0 1.0
C -0.6 1.7 0.3
C 0.4 -2.0 -1.3
F -0.8 -2.0 -1.8
F 1.1 -3.1 -1.7
F 1.1 -0.9 -1.9
N -0.3 3.0 0.6
H -0.0 -2.7 0.6
H 1.5 -1.7 0.5
H -1.2 1.5 -0.5
H -1.5 0.7 1.0
H 0.6 3.2 1.0
H -0.5 3.7 -0.1

Product (Å), at 24.3 kcal/mol:
C 0.4 -1.7 0.2
C -0.4 -0.4 0.3
O -1.7 -0.7 0.3
C 0.2 0.8 0.5
O 1.5 1.0 0.7
C -0.6 2.0 0.5
C 0.6 -2.1 -1.3
F -0.6 -2.4 -1.8
F 1.4 -3.2 -1.3
F 1.1 -1.2 -2.0
N 0.1 3.1 0.6
H -0.0 -2.5 0.7
H 1.4 -1.5 0.6
H -1.6 2.0 0.3
H -2.2 0.1 0.5
H 1.1 2.9 0.7
H -0.3 4.0 0.5

Bond lengths, start to saddle to product (Å; atoms in order): C6–H15 1.09, 1.50, 2.49; O3–H15 2.54, 1.22, 0.96